Loss of hydrogen fluoride, calculated barrier and reaction energy (gas phase, no zero-point energy; products apart; closed-shell steps only; ±0.6 kcal/mol)

(barrier, reaction energy; kcal/mol)
O=C1SNNC1F → F.O=c1cn[nH]s1: 46.6, -5.4
CC[C@@](F)(C(=O)Cl)[C@H](C)F → C/C=C(\C(=O)Cl)C(C)F.F: 68.4, 12.4
CC[C@@]1(F)CC[C@@H](P)C1 → CCC1=CC(P)CC1.F: 53.4, 14.2
NCS[C@@H]1C[C@@H]1F → F.NCSC1C=C1: 84.1, 35.6
CCCOC(C)(F)CF → C=C(CF)OCCC.F: 53.0, 19.5
CO[BH-](C(=O)F)[NH+]1NCC1(C)O → CO[BH-]1C(=O)OC2(C)CN[NH+]12.F: 20.4, 5.7
N#CN1CSNC1(O)F → F.N#CN1CSNC1=O: 27.0, -0.4
CCCOC(C)(F)CF → CCCO/C(C)=C/F.F: 55.6, 21.1
CCCC(F)=C(C)C → CCC=C=C(C)C.F: 70.6, 25.6
NC/C(F)=C\CC(Cl)Br → F.NCC#CCC(Cl)Br: 72.7, 25.1
CC(C)C(=N)OCC(N)F → CC(C)C(=N)OCC=N.F: 44.1, 18.1
CC(N)N(S)C(=O)F → CC1NC(=O)N1S.F: 41.5, 15.8
CC(=S)OC(C)(S)C(=O)F → CC(=O)SC(=O)C(C)=S.F: 35.4, 10.3
NC(F)(CCl)CCO → F.N/C(=C\Cl)CCO: 40.8, 16.5
COC(O)(F)C#CON → COC(=O)C#CON.F: 29.0, -5.5